Calculated relative energies of isomers, kcal/mol (electronic energies, gas phase; best shapes found; machine-learned potential, ±0.6 kcal/mol)

C=[NH+]/C(CC)=C(\[O-])F  0.0
CCC1=C(F)OCN1  8.3
CCC1=[NH+][CH-]OC1F  28.5

CC1=NC[C@@H](C)[C@@H]1S  0.0
CC1=NCCCSC1  6.0
C=CC/N=C(/C)CS  25.3
C=C(CS)N1CC1C  37.3